Easiest reactions found, calculated (gas phase, no zero-point energy; products apart; ±0.6 kcal/mol)

CC[Si@](C)(O)[C@@H](C)NO

| product | barrier (kcal/mol) | reaction energy (kcal/mol) |
|---|---|---|
| CC=N.CC[Si](C)(O)O | 35.8 | -55.0 |
| CC[Si](C)(O)C(C)=N.O | 56.5 | -27.7 |